Computed reactions, easiest found (gas phase, no zero-point energy; products apart; closed-shell steps only; machine-learned potential)

Reactant: CC(=O)NCC(C(=O)O)N(C)C
Product: C/C(O)=N\CC(C(=O)O)N(C)C
Barrier: 50.2 ± 0.8 kcal/mol
Reaction energy: 14.5 ± 0.8 kcal/mol

Reactant: CC(=O)NCC(C(=O)O)N(C)C
Product: CN(C)C1=C(O)OC(C)(O)NC1
Barrier: 55.1 ± 0.9 kcal/mol
Reaction energy: 31.9 ± 0.8 kcal/mol

Reactant: CC(=O)NCC(C(=O)O)N(C)C
Product: C.CN(C)C(CN=C=O)C(=O)O
Barrier: 88.2 ± 0.8 kcal/mol
Reaction energy: 16.6 ± 0.8 kcal/mol


Reactant: Cc1ccc(C(C)C(=O)O)cc1
Product: C/C=C1\C=CC(C)=CC1.O=C=O
Barrier: 55.0 ± 0.5 kcal/mol
Reaction energy: 26.2 ± 0.5 kcal/mol

Reactant: Cc1ccc(C(C)C(=O)O)cc1
Product: CCc1ccc(C)cc1.O=C=O
Barrier: 75.8 ± 0.5 kcal/mol
Reaction energy: -4.5 ± 0.5 kcal/mol


Reactant: COc1ccc(C(CO)C(=O)O)cc1
Product: C=O.COc1ccc(C=C(O)O)cc1
Barrier: 44.6 ± 0.6 kcal/mol
Reaction energy: 43.5 ± 0.6 kcal/mol

Reactant: COc1ccc(C(CO)C(=O)O)cc1
Product: COC1=CC=C2[C@@H](C(=O)O)CO[C@@H]2C1
Barrier: 84.7 ± 0.6 kcal/mol
Reaction energy: 22.8 ± 0.6 kcal/mol


Reactant: CC(C(=O)O)C(=O)O
Product: CC=C(O)O.O=C=O
Barrier: 31.0 ± 0.3 kcal/mol
Reaction energy: 18.4 ± 0.3 kcal/mol

Reactant: CC(C(=O)O)C(=O)O
Product: CC1C(=O)OC1(O)O
Barrier: 46.1 ± 0.3 kcal/mol
Reaction energy: 22.6 ± 0.3 kcal/mol

Reactant: CC(C(=O)O)C(=O)O
Product: CC(C(=O)O)=C(O)O
Barrier: 66.6 ± 0.3 kcal/mol
Reaction energy: 6.5 ± 0.3 kcal/mol

Reactant: CC(C(=O)O)C(=O)O
Product: CC(=C=O)C(=O)O.O
Barrier: 68.5 ± 0.3 kcal/mol
Reaction energy: 29.6 ± 0.3 kcal/mol

Reactant: CC(C(=O)O)C(=O)O
Product: C/C=C(/O)OC(=O)O
Barrier: 72.5 ± 0.3 kcal/mol
Reaction energy: 25.6 ± 0.3 kcal/mol


Reactant: N#CC(CCC(=O)O)C(=O)O
Product: N#CC1=C(O)OC(O)(O)CC1
Barrier: 43.0 ± 0.8 kcal/mol
Reaction energy: 22.7 ± 0.8 kcal/mol

Reactant: N#CC(CCC(=O)O)C(=O)O
Product: N#CC1CC=C(O)OC1(O)O
Barrier: 52.4 ± 0.8 kcal/mol
Reaction energy: 28.6 ± 0.8 kcal/mol

Reactant: N#CC(CCC(=O)O)C(=O)O
Product: N#CC(CC=C(O)O)C(=O)O
Barrier: 74.3 ± 0.8 kcal/mol
Reaction energy: 25.8 ± 0.8 kcal/mol

Reactant: N#CC(CCC(=O)O)C(=O)O
Product: N#CCCCC(=O)O.O=C=O
Barrier: 76.6 ± 0.8 kcal/mol
Reaction energy: -9.8 ± 0.8 kcal/mol

Reactant: N#CC(CCC(=O)O)C(=O)O
Product: N#CC(=C=O)CCC(=O)O.O
Barrier: 78.9 ± 0.8 kcal/mol
Reaction energy: 35.0 ± 0.8 kcal/mol

Reactant: N#CC(CCC(=O)O)C(=O)O
Product: CCC(C#N)C(=O)O.O=C=O
Barrier: 79.7 ± 0.8 kcal/mol
Reaction energy: -4.6 ± 0.8 kcal/mol


Reactant: CC(=O)NC(CCc1ccccc1)C(=O)O
Product: CC(=O)NCCCc1ccccc1.O=C=O
Barrier: 78.7 ± 1.1 kcal/mol
Reaction energy: -2.5 ± 1.1 kcal/mol


Reactant: C#CC(Cc1ccccc1)C(=O)O
Product: C=C1C=CC=CC1C=C=CC(=O)O
Barrier: 48.5 ± 0.6 kcal/mol
Reaction energy: 26.7 ± 0.5 kcal/mol

Reactant: C#CC(Cc1ccccc1)C(=O)O
Product: C#CC1(C(=O)O)CC12C=CCC=C2
Barrier: 81.1 ± 0.6 kcal/mol
Reaction energy: 36.1 ± 0.5 kcal/mol

Reactant: C#CC(Cc1ccccc1)C(=O)O
Product: O=C(O)C1=C=C[C@@H]2C=CC=C[C@H]2C1
Barrier: 81.6 ± 0.5 kcal/mol
Reaction energy: 38.1 ± 0.5 kcal/mol


Reactant: O=C(O)C(COC(F)(F)F)OC(F)(F)F
Product: C=C(OC(F)(F)F)C(=O)O.OC(F)(F)F
Barrier: 67.9 ± 1.1 kcal/mol
Reaction energy: 12.0 ± 1.1 kcal/mol

Reactant: O=C(O)C(COC(F)(F)F)OC(F)(F)F
Product: OC(O)=C(COC(F)(F)F)OC(F)(F)F
Barrier: 72.2 ± 1.1 kcal/mol
Reaction energy: 20.9 ± 1.1 kcal/mol

Reactant: O=C(O)C(COC(F)(F)F)OC(F)(F)F
Product: FC(F)(F)OCCOC(F)(F)F.O=C=O
Barrier: 77.9 ± 1.1 kcal/mol
Reaction energy: -9.8 ± 1.1 kcal/mol

Reactant: O=C(O)C(COC(F)(F)F)OC(F)(F)F
Product: O.O=C=C(COC(F)(F)F)OC(F)(F)F
Barrier: 78.8 ± 1.1 kcal/mol
Reaction energy: 44.0 ± 1.1 kcal/mol


Reactant: O=C(O)C(Cc1ccco1)c1ccncc1
Product: O=C=O.c1coc(CCc2ccncc2)c1
Barrier: 79.2 ± 1.1 kcal/mol
Reaction energy: -4.8 ± 1.1 kcal/mol


Reactant: O=C(O)C(CCF)Oc1ccccc1
Product: O=C1C=CC=CC1O/C(O)=C/CCF
Barrier: 62.3 ± 1.0 kcal/mol
Reaction energy: 46.5 ± 1.0 kcal/mol

Reactant: O=C(O)C(CCF)Oc1ccccc1
Product: FCCCOc1ccccc1.O=C=O
Barrier: 81.4 ± 1.0 kcal/mol
Reaction energy: -7.5 ± 1.0 kcal/mol


Reactant: CC(=O)CCC(C)C(=O)O
Product: CC1=C(O)OC(C)(O)CC1
Barrier: 44.2 ± 0.4 kcal/mol
Reaction energy: 17.5 ± 0.4 kcal/mol

Reactant: CC(=O)CCC(C)C(=O)O
Product: CC1=CCC(C)C(O)(O)O1
Barrier: 46.5 ± 0.4 kcal/mol
Reaction energy: 13.5 ± 0.4 kcal/mol

Reactant: CC(=O)CCC(C)C(=O)O
Product: C=C(O)CCC(C)C(=O)O
Barrier: 70.4 ± 0.4 kcal/mol
Reaction energy: 13.0 ± 0.4 kcal/mol

Reactant: CC(=O)CCC(C)C(=O)O
Product: C/C(O)=C/CC(C)C(=O)O
Barrier: 73.8 ± 0.4 kcal/mol
Reaction energy: 7.7 ± 0.4 kcal/mol

Reactant: CC(=O)CCC(C)C(=O)O
Product: CCCCC(C)=O.O=C=O
Barrier: 79.8 ± 0.4 kcal/mol
Reaction energy: -3.0 ± 0.4 kcal/mol

Reactant: CC(=O)CCC(C)C(=O)O
Product: CC(=O)CCC(C)=C(O)O
Barrier: 80.2 ± 0.4 kcal/mol
Reaction energy: 27.0 ± 0.4 kcal/mol

Reactant: CC(=O)CCC(C)C(=O)O
Product: C.CC(CC=C=O)C(=O)O
Barrier: 90.2 ± 0.4 kcal/mol
Reaction energy: 27.2 ± 0.4 kcal/mol


Reactant: CCCC(C(=O)O)c1ccc(Cl)cc1
Product: CCCCc1ccc(Cl)cc1.O=C=O
Barrier: 76.2 ± 1.0 kcal/mol
Reaction energy: -4.8 ± 1.0 kcal/mol

Reactant: CCCC(C(=O)O)c1ccc(Cl)cc1
Product: CCC[C@@H]1C(=O)O[C@H]2C=C(Cl)C=C[C@@H]21
Barrier: 85.0 ± 1.0 kcal/mol
Reaction energy: 33.8 ± 1.0 kcal/mol